Calculated reactions and barriers (gas phase, no zero-point energy; products apart)

O=CC([O:3][C:2](Cl)(Cl)[CH3:1])=[S:4]>>Cl[C:2](Cl)=[CH2:1].O=CC(=[O:3])[SH:4]
broken C1–H5, C2–O3; formed S4–H5
energy change 0.51 ± 0.03 eV, activation energy 1.91 ± 0.03 eV

C[C:1](Cl)([Cl:2])[O:3][C:4](=S)C=O>>C[C:1](Cl)=[O:3].O=C[C:4](=S)[Cl:2]
broken C1–Cl2, O3–C4; formed Cl2–C4
energy change 0.00 ± 0.03 eV, activation energy 1.98 ± 0.03 eV

C[C:1](Cl)(Cl)[O:2]C(C=O)=[S:3]>>C[C:1](Cl)(Cl)[S:3]C(C=O)=[O:2]
broken C1–O2; formed C1–S3
energy change -0.38 ± 0.03 eV, activation energy 2.38 ± 0.03 eV

CC(Cl)(Cl)O[C:1](=[S:2])[CH:3]=O>>CC(Cl)(Cl)O[C:1][SH:2].[O+]#[C-:3]
broken C1–C3, C3–H4; formed S2–H4
energy change 1.65 ± 0.03 eV, activation energy 2.42 ± 0.03 eV

O=CC(=S)[O:3][C:2](Cl)(Cl)[CH3:1]>>Cl[C:2](Cl)=[CH2:1].O=CC(=S)[OH:3]
broken C1–H4, C2–O3; formed O3–H4
energy change 0.53 ± 0.03 eV, activation energy 2.50 ± 0.03 eV

CC(Cl)(Cl)OC(=[S:1])[CH:2]=[O:3]>>CC(Cl)(Cl)O[C-]1[S+:1]2[CH:2]1[O:3]2
formed S1–C2, S1–O3
energy change 1.48 ± 0.03 eV, activation energy 2.55 ± 0.09 eV

CSCC(=[O:1])[O:2][CH:3](C)[CH3:4]>>CSCC([OH:1])=[O:2].C[CH:3]=[CH2:4]
broken O2–C3, C4–H5; formed O1–H5
energy change 0.85 ± 0.03 eV, activation energy 2.24 ± 0.03 eV

CC(C)OC([CH2:1][S:3][CH3:4])=[O:2]>>CC(C)OC(=[CH2:1])[OH:2].[S:3]=[CH2:4]
broken C1–S3, C4–H5; formed O2–H5
energy change 2.21 ± 0.03 eV, activation energy 2.49 ± 0.03 eV

CS[CH2:1]C(OC(C)C)=[O:2]>>CS/[CH:1]=C(\OC(C)C)[OH:2]
broken C1–H3; formed O2–H3
energy change 1.16 ± 0.03 eV, activation energy 3.07 ± 0.03 eV

CS[CH2:1]C(OC(C)C)=[O:2]>>CS/[CH:1]=C(/OC(C)C)[OH:2]
broken C1–H3; formed O2–H3
energy change 0.93 ± 0.03 eV, activation energy 3.14 ± 0.03 eV

CS[CH2:1][C:2](=O)[O:3]C(C)C>>CC(C)[OH:3].CS[CH:1]=[C:2]=O
broken C1–H4, C2–O3; formed O3–H4
energy change 1.74 ± 0.03 eV, activation energy 3.33 ± 0.03 eV

O=C(F)C(=[O:1])[N:2]1C[CH2:3]1>>O=C(F)C1=[N:2]C[CH2:3][O:1]1
broken N2–C3; formed O1–C3
energy change -0.70 ± 0.02 eV, activation energy 1.85 ± 0.02 eV

O=C(F)C(=[O:1])[N:2]1[CH2:3][CH2:4]1>>O=C(F)/C([OH:1])=[N:2]/[CH:4]=[CH2:3]
broken N2–C3, C4–H5; formed O1–H5
energy change -0.33 ± 0.02 eV, activation energy 2.41 ± 0.03 eV

O=[C:1]([F:2])[C:3](=O)[N:4]1C[CH2:5]1>>O=[C:3]=[N:4]C[CH2:5][F:2].[O+]#[C-:1]
broken C1–F2, C1–C3, N4–C5; formed F2–C5
energy change -0.64 ± 0.02 eV, activation energy 3.56 ± 0.02 eV

C=C(CC)[CH2:1][S:2][CH2:3]N=[O:4]>>C=C(CC)[CH:1]=[S:2].N(=[CH2:3])[OH:4]
broken C1–H5, S2–C3; formed O4–H5
energy change 0.18 ± 0.03 eV, activation energy 1.35 ± 0.03 eV

CC[C:2](CS[CH2:3]N=[O:4])=[CH2:1]>>CC[C:2]1([CH3:1])CS[CH:3]=N[O:4]1
broken C3–H5; formed C1–H5, C2–O4
energy change -1.28 ± 0.03 eV, activation energy 1.38 ± 0.03 eV

CCC(=[CH2:1])[CH2:2]SC[N:3]=[O:4]>>CCC1=[CH:2]SC[NH:3][O:4][CH2:1]1
broken C2–H5; formed C1–O4, N3–H5
energy change -0.48 ± 0.03 eV, activation energy 1.58 ± 0.03 eV

C=C(CC)CS[CH2:1]N=[O:2]>>C=C(CC)CS/[CH:1]=N/[OH:2]
broken C1–H3; formed O2–H3
energy change -0.67 ± 0.03 eV, activation energy 2.65 ± 0.03 eV

CCN(C#[C:1]C)N(SC)[SH:2]>>CCN1[C][CH:1](C)[S:2]N1SC
broken S2–H3; formed C1–S2, C1–H3
energy change -0.65 ± 0.03 eV, activation energy 0.90 ± 0.03 eV

CC[N:2](C#[C:1]C)[N:3](SC)[SH:4]>>CC[N:2]=C=[CH:1]C.CS[N:3]=[S:4]
broken N2–N3, S4–H5; formed C1–H5
energy change -0.56 ± 0.09 eV, activation energy 1.17 ± 0.09 eV

C/C=C(/CC)C(N=C=[NH:2])=[CH2:1]>>C/C=C(CC)\C(=N\C#[N:2])[CH3:1]
broken N2–H3; formed C1–H3
energy change -0.44 ± 0.03 eV, activation energy 2.17 ± 0.03 eV

C=C(/C(=C\C)CC)[N:1]=[C:2]=[NH:3]>>C=C(/C(=C\C)CC)[N:1]1[CH:2]=[N:3]1
broken N3–H4; formed N1–N3, C2–H4
energy change 2.51 ± 0.03 eV, activation energy 3.27 ± 0.09 eV